Addition: 15 computed examples (gas phase, electronic energies; relative to separate molecules; closed-shell steps only; from a machine-learned potential, ±0.9 kcal/mol)

barrier, reaction energy in kcal/mol
BO.O=C1C=CC(=O)C=C1>>BOC1(O)C=CC(=O)C=C1  38.7  -1.1
C=CO.NCC1=CC(=O)C=CC1=O>>NCC1(/C=C\O)C=C(O)C=CC1=O  77.5  -11.3
Br.C=CCC1=CC(=O)C=CC1=O>>C=CC[C@H]1C(=O)C=CC(=O)[C@@H]1Br  42.3  -10.6
CC(=O)O.O=C1C=CC(=O)C(Cl)=C1>>CC(=O)OC1(Cl)CC(=O)C=CC1=O  37.1  -8.0
C=P.CC(=O)OC1=CC(=O)C=CC1=O>>C=PC1CC(=O)C(OC(C)=O)=CC1=O  24.7  -24.7
NN.O=C1C=CC(=O)C(Cl)=C1>>NNC1(Cl)CC(=O)C=CC1=O  38.5  -22.0
C=CO.O=C1C=CC(=O)C(C(F)(F)F)=C1>>C=COC1(C(F)(F)F)CC(=O)C=CC1=O  54.5  -7.7
C1=CCC=C1.O=C1C=CC(=O)C(CF)=C1>>O=C1C=CC(=O)C(C2CC=CC2)/C1=C\F  28.3  -16.6
C=C(P)C=O.N=c1cnsnc1>>N=C1C=NSNC1CC(=P)C=O  28.7  -14.4
CC(=O)O.O=C1C=CC(=O)C(S)=C1>>CC(=O)O[C@H]1C(=O)C=CC(=O)[C@@H]1S  67.6  -3.0
C#[N+][O-].O=C1C=CC(=O)C(S)=C1>>O=C1C=CC(=O)C([SH+]/C=N\[O-])=C1  22.9  19.0
C=CC=C.O=C1C=CC(=O)C(C2CO2)=C1>>C=C=CC[C@H]1C(=O)C=CC(=O)[C@@H]1[C@H]1CO1  38.7  -3.9
C=CO.N#CC1=CC(=O)C=CC1=O>>N#CC1=CC(O)(CC=O)C=CC1=O  14.6  -19.9
C#N.O=C1C=CC(=O)C(CF)=C1>>N=CC1C(=O)C=CC(=O)/C1=C/F  38.6  -4.0
Br.O=C1C=CC(=O)C(C(F)F)=C1>>O=C1C=C(C(F)F)C(=O)C(Br)C1  42.4  -13.5